Easiest reactions found, calculated (gas phase, electronic energies; relative to separate molecules; products apart, ions in contact; closed-shell steps only; machine-learned potential)

From CC1(C)C=CCC1CCl
1. C=C1CC=CC1(C)C.Cl; ΔE 17.2 ± 0.6 kcal/mol, barrier 58.4 ± 0.6 kcal/mol
2. CC1(C)C=CCCC1Cl; ΔE -5.8 ± 0.6 kcal/mol, barrier 67.1 ± 0.6 kcal/mol
3. C.CC1=CC=CC1CCl; ΔE 15.7 ± 0.6 kcal/mol, barrier 75.2 ± 0.6 kcal/mol

---

From CC[C@@H]1CC[C@@]1(Cl)N=C=N
1. CCC1CC/C1=N\C(=N)Cl; ΔE 1.5 ± 0.7 kcal/mol, barrier 37.5 ± 0.7 kcal/mol
2. C/C=C/CC/C(Cl)=N/C=N; ΔE -0.6 ± 0.7 kcal/mol, barrier 60.8 ± 0.7 kcal/mol
3. CCC1CC=C1Cl.N=C=N; ΔE 24.0 ± 0.7 kcal/mol, barrier 75.4 ± 0.7 kcal/mol
4. CCCCC/C(Cl)=N/C#N; ΔE -10.5 ± 0.7 kcal/mol, barrier 76.5 ± 0.7 kcal/mol
5. CC[C@@H]1CC[C@@]1(Cl)NC#N; ΔE -3.6 ± 0.7 kcal/mol, barrier 78.3 ± 0.7 kcal/mol

---

From CC(=O)[NH2+]CC(=O)O
1. C/C(O)=[NH+]\CC(=O)O; ΔE -10.2 ± 0.6 kcal/mol, barrier 45.4 ± 0.6 kcal/mol
2. C[NH2+]C(C)=O.O=C=O; ΔE -12.3 ± 0.6 kcal/mol, barrier 83.8 ± 0.6 kcal/mol

---

From C=C(C)C.NCC1CNC1
1. CC(C)C[C@@H]1NC[C@H]1CN; ΔE -24.4 ± 0.7 kcal/mol, barrier 62.1 ± 2.1 kcal/mol
2. CC(C)(C)C1(CN)CNC1; ΔE -21.6 ± 0.7 kcal/mol, barrier 87.0 ± 0.7 kcal/mol